Computed reactant, transition state and product (gas phase, electronic energies; ±3 kJ/mol)

CC(C)(CON)ON → CC(C)=CON.NO

Start (Å)
C 0.298 -0.999 -1.111
C 0.431 0.090 -0.058
C 1.463 1.134 -0.464
C -0.893 0.794 0.178
O -1.906 -0.175 0.370
N -3.124 0.525 0.656
O 0.748 -0.452 1.240
N 1.917 -1.248 1.300
H -0.358 -1.790 -0.759
H -0.132 -0.576 -2.019
H 1.270 -1.418 -1.375
H 1.543 1.907 0.299
H 2.443 0.684 -0.611
H 1.179 1.599 -1.408
H -0.805 1.426 1.063
H -1.139 1.421 -0.683
H -3.345 0.253 1.610
H -3.807 0.059 0.069
H 2.683 -0.697 0.925
H 1.779 -2.032 0.668

Saddle point (Å), 259 kJ/mol above the start
C 0.253 -1.115 -1.370
C 0.264 0.255 -0.793
C 1.387 1.169 -1.143
C -0.862 0.796 -0.139
O -2.038 0.047 -0.241
N -2.860 0.374 0.895
O 0.760 -0.196 1.264
N 1.467 -0.758 2.330
H -0.427 -1.761 -0.822
H -0.094 -1.069 -2.407
H 1.254 -1.541 -1.368
H 1.362 2.073 -0.538
H 2.346 0.676 -1.004
H 1.306 1.458 -2.196
H -0.324 0.562 0.998
H -1.019 1.872 -0.190
H -2.650 -0.354 1.575
H -3.793 0.176 0.551
H 2.414 -0.399 2.303
H 1.497 -1.762 2.184

Product (Å), 18 kJ/mol from the start
C 0.190 -0.922 -1.800
C 0.219 0.456 -1.210
C 1.294 1.386 -1.686
C -0.689 0.886 -0.328
O -1.729 0.099 0.080
N -2.155 0.544 1.386
O 1.267 -0.920 1.579
N 0.259 -1.043 2.592
H -0.569 -1.542 -1.332
H -0.019 -0.871 -2.870
H 1.161 -1.406 -1.685
H 1.233 2.354 -1.192
H 2.283 0.964 -1.494
H 1.218 1.547 -2.762
H 0.830 -0.396 0.895
H -0.679 1.877 0.107
H -1.639 -0.067 2.021
H -3.125 0.247 1.405
H 0.692 -0.645 3.420
H 0.204 -2.041 2.763

Changing bonds at start, saddle and product (Å; atoms numbered as listed): C2-O7 1.44, 2.16, 3.28; C4-H15 1.09, 1.28, 2.33; O7-H15 2.44, 1.35, 0.97


N=C1[C@H](F)O[C@@]1(Cl)C(=O)Cl → N#CC(F)O/C(Cl)=C(\O)Cl

Start (Å)
N -1.770 -0.069 -1.001
C -0.566 0.084 -0.701
C 0.573 0.889 -1.296
F 0.992 0.450 -2.502
O 1.428 0.430 -0.250
C 0.448 -0.395 0.342
Cl 0.844 -2.118 0.271
C 0.181 -0.020 1.793
O 0.840 0.712 2.442
Cl -1.296 -0.778 2.399
H -2.233 -0.713 -0.361
H 0.505 1.973 -1.322

Saddle point (Å), 210 kJ/mol above the start
N -1.531 1.171 -0.528
C -0.658 0.463 -0.926
C 0.762 0.535 -1.413
F 1.071 -0.411 -2.319
O 1.343 0.311 -0.170
C 0.512 -0.648 0.435
Cl 1.084 -2.255 0.187
C -0.327 -0.344 1.529
O -0.850 0.763 1.754
Cl -0.932 -1.711 2.439
H -1.579 1.064 0.624
H 1.048 1.510 -1.801

Product (Å), 32 kJ/mol from the start
N -1.945 0.984 -1.229
C -0.809 0.796 -1.327
C 0.656 0.605 -1.443
F 0.877 -0.377 -2.361
O 1.247 0.301 -0.230
C 0.675 -0.723 0.484
Cl 1.259 -2.296 0.167
C -0.214 -0.438 1.445
O -0.530 0.837 1.732
Cl -0.941 -1.651 2.409
H -1.465 0.887 1.955
H 1.133 1.519 -1.789

Bond lengths, start to saddle to product (Å; atoms in order): N1-H11 1.02, 1.16, 3.22; C2-C6 1.53, 2.11, 2.79; O9-H11 4.40, 1.38, 0.96